Computed reactions, easiest found (gas phase, electronic energies; closed-shell steps only; machine-learned potential, ±3 kJ/mol)

From C=C1C[C@@H](N)[C@H](S)C1=C=NN
→ C=C(CC=N)C(/C=N\N)=C\S: barrier 280 kJ/mol, ΔE 8 kJ/mol
→ N/N=C\C1=C2CN[C@H](C2)[C@@H]1S: barrier 387 kJ/mol, ΔE 130 kJ/mol